Addition, calculated (gas phase, electronic energies; relative to separate molecules; closed-shell steps only; ±3 kJ/mol)

barrier, reaction energy in kJ/mol
- NC(=O)CC(=O)F.c1c[nH]cn1 → N/C(=C/C(=O)F)OC1CN=CN1: 185, 87
- CC(=O)O.N#CCC(=O)F → C=C(O)OC(O)(F)CC#N: 160, 85
- C=CO.O=C(O)CCC(=O)F → O=C(O)C/C=C(\F)OCCO: 233, 52
- O=C(F)CBr.Oc1ccccc1 → O=C1C=CC=C[C@@H]1[C@](O)(F)CBr: 117, 28
- B.CC(=O)CC(=O)F → [BH3-]O/C(F)=C\C(C)=[OH+]: 233, -65
- F.O=C(F)Cc1cccs1 → O=C(F)C[C@@H]1C=C[C@@H](F)S1: 256, 29